[1,3] hydrogen shift, calculated reaction energy (gas phase, no zero-point energy; closed-shell steps only; machine-learned potential)

(reaction energy; kcal/mol)
CCC1=C(SC)NC=CC1 → CCC1CC=CN=C1SC: -4.8 ± 0.7
O=[N+]([O-])CF → [O-]/[N+](O)=C\F: 17.4 ± 0.3
CC1=NC(F)(Cl)CN1C → C=C1NC(F)(Cl)CN1C: 11.0 ± 0.6
CC#CC(=N)CO → CC#C/C(N)=C\O: 3.2 ± 0.5
CCNC(N=N)NN → CCN/C(=N/N)NN: -15.0 ± 0.6
CC(C)(C)C(=O)CC(=O)S → CC(C)(C)/C(O)=C/C(=O)S: -3.4 ± 0.7
COC#CC(=N)O → COC#CC(N)=O: -11.3 ± 0.5
CC(CC(O)=S)NCO → CC(CC(=O)S)NCO: -1.4 ± 0.6
Nc1ccc(CF)cc1 → N=C1C=CC(CF)=CC1: 27.1 ± 0.6
C=C(N)NSCC → C=C([NH3+])[N-]SCC: 40.0 ± 0.5
C#CC(CC=O)(OC)ON → C#CC(/C=C/O)(OC)ON: 9.6 ± 0.7
CC1OCC(=O)CO1 → CC1OC=C(O)CO1: 7.9 ± 0.3
CS[C@H](C)C[C@@H](P)C(=O)F → CSC(C)C/C(P)=C(/O)F: 20.5 ± 0.7
COCC1(N)CC1 → COCC1([NH3+])[CH-]C1: 71.1 ± 0.5
CC(=O)C(F)=C=C=S → C=C(O)C(F)=C=C=S: 5.5 ± 0.6
C[C@]1(S)CC(=O)C[C@@H](O)O1 → C[C@]1(S)CC(O)=C[C@@H](O)O1: 8.7 ± 0.7
CNC(SN=O)C(C)=S → CN/C(SN=O)=C(\C)S: 0.6 ± 0.6
C/C(NS)=C1\CCC1C → C/C(=N\S)[C@H]1CC[C@H]1C: -8.2 ± 0.6
[CH2+]/C=C/CC1CC1 → C=CCC[C+]1CC1: 21.4 ± 0.3
C[C@H](F)[C@@]1(C)C[C@@H]1N → C[C@H](F)[C@@]1(C)[CH-][C@@H]1[NH3+]: 70.2 ± 0.6
C[BH-](C)/[N+](C)=C\C=O → C[BH-](C)[N+](C)=C=CO: 24.4 ± 0.6